Easiest reactions found, calculated (gas phase, no zero-point energy; relative to separate molecules; products apart, ions in contact; closed-shell steps only; from a machine-learned potential)

**BO.C#CC1=CC(=O)OC1=O**
* C=C(BO)C1=CC(=O)OC1=O, barrier 69 ± 3 kJ/mol   reaction energy -229 ± 3 kJ/mol
* C#CC1=CC(=O)OC1OBO, barrier 81 ± 3 kJ/mol   reaction energy -183 ± 3 kJ/mol
* O=C1CC(=C=CBO)C(=O)O1, barrier 165 ± 3 kJ/mol   reaction energy -171 ± 3 kJ/mol
* C=C=C1C(=O)OC(=O)C1BO, barrier 170 ± 3 kJ/mol   reaction energy -149 ± 3 kJ/mol
* BOC1(O)OC(=O)C=C1C#C, barrier 172 ± 3 kJ/mol   reaction energy -8 ± 3 kJ/mol
* BOC1C(=O)OC(=O)C1=C=C, barrier 233 ± 3 kJ/mol   reaction energy -37 ± 3 kJ/mol
* C#CC1=C(OBO)OC(=O)C1, barrier 253 ± 3 kJ/mol   reaction energy -180 ± 3 kJ/mol
* C#CC1C=C(OBO)OC1=O, barrier 259 ± 3 kJ/mol   reaction energy -147 ± 3 kJ/mol

**F.O=C1C=C(C(=O)O)C(=O)O1**
* O=C1OC(=O)C(F)C1=C(O)O, barrier 119 ± 3 kJ/mol   reaction energy -1 ± 3 kJ/mol
* O=C1C=C(C(O)(O)F)C(=O)O1, barrier 154 ± 3 kJ/mol   reaction energy -5 ± 3 kJ/mol
* O.O=C1C=C(C(=O)F)C(=O)O1, barrier 178 ± 3 kJ/mol   reaction energy 41 ± 3 kJ/mol
* O=C(O)[C@H]1C(=O)OC(=O)[C@@H]1F, barrier 226 ± 3 kJ/mol   reaction energy -22 ± 3 kJ/mol
* O=C1CC(F)(C(=O)O)C(=O)O1, barrier 249 ± 3 kJ/mol   reaction energy -19 ± 3 kJ/mol

**C=N/C=C\BOCC**
* CCO/B=C/C=N\C, barrier 91 ± 2 kJ/mol   reaction energy 66 ± 2 kJ/mol
* CCOB1CC=NC1, barrier 160 ± 2 kJ/mol   reaction energy -93 ± 2 kJ/mol
* CC1CN=CCBO1, barrier 270 ± 2 kJ/mol   reaction energy -73 ± 2 kJ/mol

**Nc1ccc(/C=N\O)cc1**
* NC1=CC/C(=C\N=O)C=C1, barrier 213 ± 3 kJ/mol   reaction energy 176 ± 9 kJ/mol
* [NH2+]=C1C=CC(=CN[O-])C=C1, barrier 226 ± 3 kJ/mol   reaction energy 29 ± 3 kJ/mol
* Nc1ccc([C]NO)cc1, barrier 314 ± 3 kJ/mol   reaction energy 165 ± 3 kJ/mol
* N=C1C=CC(/C=N\O)=CC1, barrier 340 ± 3 kJ/mol   reaction energy 121 ± 3 kJ/mol
* Nc1ccc(CN=O)cc1, barrier 346 ± 3 kJ/mol   reaction energy 73 ± 3 kJ/mol

**C=CN(C)C.NC1=CC(=O)OC1=O**
* CC=[N+](C)C.N=C1C=C([O-])OC1=O, barrier 81 ± 4 kJ/mol   reaction energy 62 ± 4 kJ/mol
* C[NH+](C)[CH-]CC1C(=N)C(=O)OC1=O, barrier 206 ± 4 kJ/mol   reaction energy 163 ± 4 kJ/mol
* CN(C)[C@H]1C[C@@]2(N)C=C(OC2=O)O1, barrier 232 ± 4 kJ/mol   reaction energy 227 ± 4 kJ/mol

**O=C1C=C(B(O)O)C(=O)O1.c1cc[nH]c1**
* O=C=C(B(O)O)[C@H](C(=O)O)[C@H]1C=CC=N1, barrier 118 ± 4 kJ/mol   reaction energy 45 ± 4 kJ/mol
* O=C1OC(=O)[C@H](B(O)O)[C@H]1[C@H]1C=CN=C1, barrier 183 ± 4 kJ/mol   reaction energy -19 ± 4 kJ/mol
* O=C1O[C@](O)([C@H]2C=CN=C2)C=C1B(O)O, barrier 188 ± 4 kJ/mol   reaction energy 39 ± 4 kJ/mol
* O=C1OC(O)(n2cccc2)C=C1B(O)O, barrier 195 ± 4 kJ/mol   reaction energy -19 ± 4 kJ/mol
* O=C1CC(B(O)O)(n2cccc2)C(=O)O1, barrier 247 ± 4 kJ/mol   reaction energy -40 ± 4 kJ/mol

**CCC=C1CCP(C)CC1**
* C.C=CC1=CCP(C)CC1, barrier 340 ± 3 kJ/mol   reaction energy 67 ± 3 kJ/mol

**C#CC1=CC(=O)OC1=O.CCO**
* C#C/C(=C/C(=O)O)C(=O)OCC, barrier 134 ± 2 kJ/mol   reaction energy -58 ± 2 kJ/mol
* CCOC=C=C(C=C=O)C(=O)O, barrier 140 ± 3 kJ/mol   reaction energy 9 ± 2 kJ/mol
* C#CC1=CC(O)(OCC)OC1=O, barrier 148 ± 2 kJ/mol   reaction energy -26 ± 2 kJ/mol
* C#CC1=CC(=O)OC1(O)OCC, barrier 160 ± 2 kJ/mol   reaction energy -31 ± 2 kJ/mol
* C=C(OCC)C1=CC(=O)OC1=O, barrier 191 ± 2 kJ/mol   reaction energy -164 ± 2 kJ/mol
* CCOC=C=C1CC(=O)OC1=O, barrier 204 ± 2 kJ/mol   reaction energy -76 ± 2 kJ/mol
* C#CC1(OCC)CC(=O)OC1=O, barrier 204 ± 2 kJ/mol   reaction energy -39 ± 2 kJ/mol

**C=CC=C.CC(=O)NC1=CC(=O)OC1=O**
* CC(=O)N[C@]12CC=CC[C@H]1C(=O)OC2=O, barrier 75 ± 4 kJ/mol   reaction energy -150 ± 4 kJ/mol
* C=C[C@H](C)[C@H]1C(=O)OC(=O)/C1=N\C(C)=O, barrier 175 ± 4 kJ/mol   reaction energy -22 ± 4 kJ/mol
* C=CCCOC(=C)NC1=CC(=O)OC1=O, barrier 249 ± 4 kJ/mol   reaction energy 41 ± 4 kJ/mol
* C=C[C@H]1C[C@]2(NC(C)=O)C=C(OC2=O)O1, barrier 285 ± 4 kJ/mol   reaction energy 227 ± 4 kJ/mol
* C=CCCN(C(C)=O)C1=CC(=O)OC1=O, barrier 306 ± 4 kJ/mol   reaction energy -38 ± 4 kJ/mol

**C#[N+][O-].O=C1C=C(B(O)O)C(=O)O1**
* O=C1OC(=O)[C@]2(B(O)O)ON=C[C@H]12, barrier 32 ± 4 kJ/mol   reaction energy -144 ± 4 kJ/mol
* O=C1OC(=O)[C@]2(B(O)O)C=NO[C@H]12, barrier 38 ± 4 kJ/mol   reaction energy -148 ± 4 kJ/mol
* O=C1OC2(C=C1B(O)O)OC=NO2, barrier 74 ± 4 kJ/mol   reaction energy -119 ± 4 kJ/mol
* O=C1C=C(B(O)O/C=N\O)C(=O)O1, barrier 161 ± 4 kJ/mol   reaction energy -96 ± 4 kJ/mol

**O=C(Br)/C=C\S**
* O/C(Br)=C\C=S, barrier 42 ± 2 kJ/mol   reaction energy 34 ± 2 kJ/mol

**C=CN(C)C.O=CC1=CC(=O)OC1=O**
* CN(C)[C@H]1C[C@@H]2C(=O)OC(=O)C2=CO1, barrier 3 ± 4 kJ/mol   reaction energy -137 ± 4 kJ/mol
* C=CN(C)CC1(C=O)CC(=O)OC1=O, barrier 151 ± 4 kJ/mol   reaction energy -107 ± 4 kJ/mol
* CN(C)[C@H]1CO[C@]12C=C(C=O)C(=O)O2, barrier 191 ± 9 kJ/mol   reaction energy 20 ± 4 kJ/mol